Calculated reactions, lowest barriers found (electronic energies, gas phase; reactants and products apart; machine-learned potential, ±0.6 kcal/mol)

reaction, barrier, reaction energy (kcal/mol)
CC(=C=O)SC(N)=S >> CC(=C=O)SC(=N)S  39.8  11.9
CC(=C=O)SC(N)=S >> CC1SC1=O.N=C=S  41.1  15.5
CC(=C=O)SC(N)=S >> CC(S)=C=O.N=C=S  53.6  19.1
CC(=C=O)SC(N)=S >> C=C1SC(N)SC1=O  57.2  -6.9
CC(=C=O)SC(N)=S >> C=C=C=O.NC(=S)S  60.4  42.8
N/C=N\C=O.N=CC(N)S >> N/C(S)=C\NC(N)NC=O  29.7  -17.8
C[C@H]1N[C@@H](N)C[C@H]1/C=N/O >> C[C@H]1N=CC[C@H]1/C=N/O.N  51.2  8.9
C[C@H]1N[C@@H](N)C[C@H]1/C=N/O >> C[C@@H](N)[C@H](/C=N/O)CC=N  58.2  11.3
C[C@H]1N[C@@H](N)C[C@H]1/C=N/O >> C[C@H]1N[C@@H](N)C[C@H]1C#N.O  60.1  -32.7
C[C@H]1N[C@@H](N)C[C@H]1/C=N/O >> C[C@H]1N[C@@H](N)CC=CN1O  67.9  13.5
C[C@H]1N[C@@H](N)C[C@H]1/C=N/O >> C[C@@H](/C=N/O)[C@@H](C)NC=N  82.3  0.6
C[C@H]1N[C@@H](N)C[C@H]1/C=N/O >> C[C@@H]1[C@H]2C[C@H](N)N1[C@@H]2NO  101.8  29.9
C/N=C(\O)C(N)(S)CO >> C/N=C(\O)C([NH3+])([S-])CO  31.7  15.8
C/N=C(\O)C(N)(S)CO >> C/N=C(\O)C(=N)CO.S  44.3  14.3
C/N=C(\O)C(N)(S)CO >> C/N=C(O)/C(S)=C/O.N  75.4  10.1
C/N=C(\O)C(N)(S)CO >> C/N=C(\O)C(N)S.C=O  92.6  23.9